Calculated reactions and barriers (gas phase, electronic energies; reactants and products apart; closed-shell steps only)

reactant: C/[C:1](=N/O)[N+:2](=O)[O-:3]
product: C/[C:1](=N/O)[O:3][N:2]=O
bonds: broken C1–N2; formed C1–O3
reaction energy: -6.1 ± 0.5 kcal/mol
barrier: 47.5 ± 0.6 kcal/mol

reactant: O=[N+:3](/[C:1](=N\O)[CH3:2])[O-:4]
product: O=[N:3][OH:4].ON=[C:1]=[CH2:2]
bonds: broken C1–N3, C2–H5; formed O4–H5
reaction energy: 29.1 ± 0.5 kcal/mol
barrier: 55.4 ± 0.6 kcal/mol

reactant: C/[C:1](=[N:2]/[OH:3])[N+:4](=O)[O-]
product: C[C:1]#[N:2].O=[N+:4]([O-])[OH:3]
bonds: broken C1–N4, N2–O3; formed O3–N4
reaction energy: -8.9 ± 0.5 kcal/mol
barrier: 55.5 ± 2.1 kcal/mol

reactant: C/C([N+](=O)[O-:2])=[N:1]/O
product: CC1=[N+]([O-])[O:2][N:1]1O
bonds: formed N1–O2
reaction energy: 49.3 ± 0.5 kcal/mol
barrier: 72.0 ± 2.1 kcal/mol

reactant: C/[C:1](=N/[OH:2])[N+](=O)[O-]
product: C[CH:1](N=[O:2])[N+](=O)[O-]
bonds: broken O2–H3; formed C1–H3
reaction energy: 13.2 ± 0.5 kcal/mol
barrier: 78.2 ± 0.5 kcal/mol

reactant: BN1O[C@@H:1]2[S:2][C@@H:3]2[C@]1(F)CN
product: BN1O[CH2:1][C:3](=[S:2])C1(F)CN
bonds: broken C1–S2, C3–H4; formed C1–H4
reaction energy: 4.1 ± 0.7 kcal/mol
barrier: 52.2 ± 0.8 kcal/mol

reactant: BN1O[C@@H:1]2[S:2][C@@H:3]2[C@]1(F)CN
product: BN1O[CH:1]=[C:3]([SH:2])C1(F)CN
bonds: broken C1–S2, C3–H4; formed S2–H4
reaction energy: 2.6 ± 0.7 kcal/mol
barrier: 52.7 ± 0.7 kcal/mol

reactant: BN1O[C@@H]2S[C@@H]2[C@:1]1([F:2])[CH2:3]N
product: BN1O[C@@H]2S[C@@H]2/[C:1]1=[CH:3]\N.[FH:2]
bonds: broken C1–F2, C3–H4; formed F2–H4
reaction energy: 14.2 ± 0.7 kcal/mol
barrier: 54.6 ± 0.7 kcal/mol

reactant: CSC[C:1]1(C=N)O[CH2:2]1
product: CSC[C-:1](C=N)[O+]=[CH2:2]
bonds: broken C1–C2
reaction energy: 33.8 ± 2.1 kcal/mol
barrier: 46.0 ± 2.1 kcal/mol

reactant: CSC[C:1]1(C=N)[CH2:2][O:3]1
product: CSC[CH:1](C=N)[CH:2]=[O:3]
bonds: broken C1–O3, C2–H4; formed C1–H4
reaction energy: -18.9 ± 0.6 kcal/mol
barrier: 53.2 ± 2.1 kcal/mol

reactant: CS[CH2:1][C:2]1(C=N)C[O:3]1
product: CS/[CH:1]=[C:2](/C=N)C[OH:3]
bonds: broken C1–H4, C2–O3; formed O3–H4
reaction energy: -13.4 ± 0.6 kcal/mol
barrier: 59.5 ± 0.6 kcal/mol

reactant: CSC[C:1]1([CH:2]=N)C[O:3]1
product: CSC[C:1](C[OH:3])=[C:2]=N
bonds: broken C1–O3, C2–H4; formed O3–H4
reaction energy: -4.0 ± 0.6 kcal/mol
barrier: 73.8 ± 0.6 kcal/mol

reactant: CP(C)/C([CH2:1]C(F)F)=[N:2]\O
product: CP(C)/C(=[CH:1]/C(F)F)[NH:2]O
bonds: broken C1–H3; formed N2–H3
reaction energy: 14.8 ± 0.7 kcal/mol
barrier: 64.0 ± 0.7 kcal/mol

reactant: C[P:2](/C(CC(F)F)=N\[OH:1])[CH3:3]
product: C/[P:2]=C(\CC(F)F)N=[O:1].[CH4:3]
bonds: broken O1–H4, P2–C3; formed C3–H4
reaction energy: 36.4 ± 2.1 kcal/mol
barrier: 64.3 ± 0.7 kcal/mol

reactant: C[P:3](C)/[C:1](CC(F)F)=N\[OH:2]
product: C[PH:3]C.FC(F)C[C:1]#[N+][O-:2]
bonds: broken C1–P3, O2–H4; formed P3–H4
reaction energy: 38.1 ± 0.7 kcal/mol
barrier: 66.1 ± 0.7 kcal/mol

reactant: C[P:2](/C(CC(F)F)=N\[OH:1])[CH3:3]
product: C/[P:2]=C(/CC(F)F)N=[O:1].[CH4:3]
bonds: broken O1–H4, P2–C3; formed C3–H4
reaction energy: 39.5 ± 2.1 kcal/mol
barrier: 67.4 ± 0.7 kcal/mol

reactant: CP(C)/C(=N\O)[CH2:1][CH:2](F)[F:3]
product: CP(C)C(=N\O)/[CH:1]=[CH:2]/F.[FH:3]
bonds: broken C1–H4, C2–F3; formed F3–H4
reaction energy: 21.3 ± 0.7 kcal/mol
barrier: 69.7 ± 0.7 kcal/mol

reactant: COCO[P:2]([NH:1]C)[NH2:3]
product: COCO/[P:2]=[N:1]/C.[NH3:3]
bonds: broken N1–H4, P2–N3; formed N3–H4
reaction energy: 27.3 ± 0.6 kcal/mol
barrier: 44.6 ± 0.6 kcal/mol

reactant: CN[P:1](N)[O:2][CH2:3][O:4]C
product: CN[P:1](N)[O:4]C.[O:2]=[CH2:3]
bonds: broken P1–O2, C3–O4; formed P1–O4
reaction energy: 17.2 ± 0.6 kcal/mol
barrier: 54.4 ± 0.6 kcal/mol

reactant: C=C(S)[C:3]1=[N:4]C1=O.C[B:1]1S[CH2:2]1
product: C=C(S)[C:3]12C(=O)[N:4]1[B:1](C)S[CH2:2]2
bonds: broken B1–C2; formed B1–N4, C2–C3
reaction energy: -63.9 ± 0.8 kcal/mol
barrier: 14.8 ± 0.8 kcal/mol

reactant: C=C(S)[C:3]1=NC1=[O:4].C[B:1]1S[CH2:2]1
product: C=C(S)[C:3]12N=C1[O:4][B:1](C)S[CH2:2]2
bonds: broken B1–C2; formed B1–O4, C2–C3
reaction energy: -53.6 ± 0.8 kcal/mol
barrier: 35.4 ± 0.8 kcal/mol

reactant: C1SB1[CH3:1].O=C1C(C(S)=[CH2:2])=[N:3]1
product: O=C1/C(=C(\S)[CH2:2][CH2:1]B2CS2)[NH:3]1
bonds: broken C1–H4; formed C1–C2, H4–N3
reaction energy: -10.2 ± 0.8 kcal/mol
barrier: 46.8 ± 0.8 kcal/mol